[1,3] shift of a group, calculated barrier and reaction energy (gas phase, electronic energies; closed-shell steps only)

(barrier, reaction energy; kJ/mol)
C=C(CC1CC1)SN=O → O=NCC(=S)CC1CC1: 79 ± 3, 14 ± 3
N=CC[SiH2]O → C=CN[SiH2]O: 120 ± 1, -46 ± 1
CON([SiH3])C(F)=C(C)C → COC(C)(C)/C(F)=N\[SiH3]: 141 ± 9, -189 ± 3
CC(Br)C(=S)SN → C/C=C(/SN)SBr: 207 ± 9, 39 ± 2
C=CC(=C)C#COC → C=CC(=C)C(C)=C=O: 223 ± 9, -168 ± 1
C=C[C@]1(F)O[C@@H]1F → FC1=CCC(F)O1: 236 ± 9, -93 ± 2
CC1(C)CC=C(F)OC1(C)O → CC1(C)C[C@H](C(=O)F)[C@@]1(C)O: 239 ± 9, -7 ± 3
COC1(N)C=CC1 → COC1=CC(N)C1: 299 ± 2, -12 ± 2
C=C(C)C(N)F → C/C(=C\F)CN: 340 ± 2, 38 ± 2